Isomers, calculated energies in kcal/mol (gas phase, electronic energies; best shapes found; from a machine-learned potential)

CC(O)CC=O  0.0
CC(O)/C=C\O  7.6 ± 0.2
CC(O)/C=C/O  10.0 ± 0.2
C[C@@H]1C[C@@H](O)O1  12.8 ± 0.2

CCOC(=N)CN(C)N  0.0
CN(N)CC(=N)CCO  3.4 ± 0.6
CN(N)CC1(N)CCO1  14.5 ± 0.6

O=[N+]([O-])Nc1ccccc1  0.0
[O-]/[N+](O)=N\c1ccccc1  6.7 ± 0.7
N=C1C=CC=CC1ON=O  14.4 ± 0.7
N=[N+]([O-])Oc1ccccc1  15.6 ± 0.7

O=[N+]([O-])c1ccccc1  0.0
O=NOc1ccccc1  1.9 ± 0.6
[O-][N+]1=C2C=CC=CC2O1  56.6 ± 0.7
O=[N+]1C2=CC=C[C@@H]([O-])[C@H]21  129.3 ± 0.6

C/N=C1\BC=CCC1  0.0
C/N=C1\BCC=CC1  5.3 ± 0.6
C/N=C1\B[C@@H]2C[C@@H]2C1  10.2 ± 0.6

O[C@@H]1CN[C@H](O)C1  0.0
NCC(O)CC=O  5.7 ± 0.5
NCC(O)/C=C\O  12.6 ± 0.5

COC1=CSCC(C)C1=O  0.0
C/C=C1\OCSC=C1OC  19.5 ± 0.7
CO/C(C=S)=C1/OCC1C  38.3 ± 0.7
C=[O+][C-]1CSCO/C1=C\C  66.9 ± 0.7
COC1=C2OCS[C@@H]1[C@@H]2C  78.3 ± 0.7

C=C1CC(CC=O)O1  0.0
C#CCC(O)CC=O  5.8 ± 0.3
C#CCC(O)/C=C/O  16.4 ± 0.3
O[C@@H]1CC2=CO[C@H]2C1  16.4 ± 0.3
C#CC[C@@H]1C[C@@H](O)O1  19.2 ± 0.3
O[C@@H]1C=C=C[C@H](O)C1  26.0 ± 0.3

C=C=C=C(Br)/C(C#N)=C\N=C  0.0
C=C=C=C(Br)C(=C=NC)C#N  2.4 ± 0.8
C/N=C1\CC#CC(Br)=C1C#N  8.7 ± 0.8

CC1NC(C)(C)OC1=S  0.0
C=C(C)NC(C)C(O)=S  12.2 ± 0.6
C=CC(=S)OC(C)(C)N  15.1 ± 0.6
C=C(C)OC(=S)C(C)N  21.9 ± 0.6
CC(=C=S)NC(C)(C)O  30.6 ± 0.6
C[C@@H]1N2C(C)(C)O[C@]12S  49.7 ± 0.6